Computed activation energies (gas phase, no zero-point energy; relative to separate molecules; machine-learned potential, ±1.8 kJ/mol)

C=C(C)[SiH2:1][Cl:2].[FH:3]>>C=C(C)[SiH2:1][F:3].[ClH:2]
broken Si1–Cl2, F3–H4; formed Si1–F3, Cl2–H4
barrier 110 kJ/mol

C=C(C)[SiH2:1]Cl.[FH:2]>>C=C(C)[SiH:1](Cl)[F:2].[H:3][H:4]
broken Si1–H3, F2–H4; formed Si1–F2, H3–H4
barrier 139 kJ/mol

C[C:2]([SiH2:1]Cl)=[CH2:3].[FH:4]>>C[CH:2]([SiH:1](Cl)[F:4])[CH3:3]
broken Si1–H5, F4–H6; formed Si1–F4, C2–H5, C3–H6
barrier 165 kJ/mol

C[C:1]([SiH2]Cl)=[CH2:2].[FH:3]>>C[CH:1]([SiH2]Cl)[CH2:2][F:3]
broken F3–H4; formed C1–H4, C2–F3
barrier 207 kJ/mol